Computed barriers for different R in [R]COC(=O)OC with methylborane (gas phase, electronic energies; reactants and products apart; lowest routes found; from a machine-learned potential, ±0.7 kcal/mol)

R = fluoro: BC.COC(=O)OCF → CBOC.O=COCF

barrier, reaction energy (kcal/mol)
H: 18.8, -34.9
fluoro: 16.6, -33.9
methylthio: 19.3, -34.6
carboxymethyl: 17.5, -34.6
cyano: 17.6, -34.4
difluoromethyl: 17.3, -34.5
isopropyl: 19.7, -34.6